Calculated barriers (gas phase, electronic energies; relative to separate molecules; ±0.03 eV)

BC[CH:5]=[CH2:6].S/[CH:4]=[C:3]1\O[PH:2]C1=[CH2:1]>>BC[CH:5]1[CH:4](S)[C:3]23O[PH:2]2=C3[CH2:1][CH2:6]1
formed C1–C6, P2–C3, C4–C5
Ea = 0.80 eV

BC[CH:5]=[CH2:6].S/[CH:4]=[C:3]1\O[PH:2]C1=[CH2:1]>>BC[CH:5]1[CH2:1]C2=[PH:2]3O[C:3]23[CH:4](S)[CH2:6]1
formed C1–C5, P2–C3, C4–C6
Ea = 0.96 eV

BC[CH:3]=[CH2:4].C=C1PO/[C:1]1=C\[SH:2]>>BC[CH2:3][CH2:4][C:1]1(C=[S:2])OPC1=C
broken S2–H5; formed C1–C4, H5–C3
Ea = 1.23 eV

B[CH2:3]C=[CH2:4].C=C1PO/[C:1]1=[CH:2]\S>>B/[CH:3]=C/[CH2:4][C:1]1([CH2:2]S)OPC1=C
broken C3–H5; formed C1–C4, C2–H5
Ea = 1.34 eV

N=[C:2]1C(Br)C[O:3]1.O[si]1[bH-]co[nH+:1]1>>N=[C:2](C(Br)C[OH:3])[n+:1]1oc[bH-][si]1O
broken N1–H4, C2–O3; formed N1–C2, H4–O3
Ea = 1.84 eV

N=[C:2]1C(Br)C[O:3]1.O[si]1[nH+]oc[bH-:1]1>>N=[C:2](C(Br)C[OH:3])[b-:1]1co[nH+][si]1O
broken B1–H4, C2–O3; formed B1–C2, H4–O3
Ea = 2.99 eV

O[C@H]1[C@@H](Cl)[C@H]1[SH:3].[SiH3]CN=[C:2]=[CH2:1]>>O[C@H]1[C@@H](Cl)[C@H]1[S:3]/[C:2](=N\C[SiH3])[CH3:1]
broken S3–H4; formed C1–H4, C2–S3
Ea = 0.83 eV

O[C@H]1[C@@H](Cl)[C@H]1[SH:3].[SiH3]CN=[C:2]=[CH2:1]>>O[C@H]1[C@@H](Cl)[C@H]1[S:3][CH3:1].[SiH3]C[N+]#[C-:2]
broken C1–C2, S3–H4; formed C1–S3, C1–H4
Ea = 1.87 eV

C[C@@H](N)[C@:1](N)([SH:2])[O:3]C=[O:4]>>C(=[O:3])[OH:4].CC(N)[C:1](N)=[S:2]
broken C1–O3, S2–H5; formed O4–H5
Ea = 0.58 eV